Computed reactant, transition state and product (gas phase, no zero-point energy; from a machine-learned potential, ±3 kJ/mol)

C=C(F)SN1CC1 → C1=NC1.CC(F)=S

Start (Å)
C 1.135 -1.892 -0.934
C -0.001 -1.206 -0.842
F -1.038 -1.741 -0.155
S -0.317 0.314 -1.646
N -0.479 1.491 -0.421
C -1.210 1.227 0.817
C 0.270 1.380 0.823
H 1.975 -1.455 -1.446
H 1.210 -2.887 -0.522
H -1.835 2.045 1.143
H -1.607 0.235 0.970
H 0.855 0.481 0.973
H 0.724 2.300 1.161

Saddle point (Å), 164 kJ/mol above the start
C 1.071 -1.157 -0.094
C -0.214 -1.554 0.330
F -0.361 -1.713 1.670
S -1.520 -1.324 -0.632
N -1.221 0.834 -0.806
C -0.750 1.454 0.465
C 0.063 1.202 -0.726
H 1.340 -1.449 -1.100
H 1.872 -1.173 0.636
H -0.584 0.791 1.306
H -1.191 2.414 0.695
H 0.830 0.125 -0.352
H 0.630 1.737 -1.473

Product (Å), 30 kJ/mol from the start
C 1.218 -1.411 0.037
C -0.183 -1.683 0.457
F -0.311 -1.472 1.782
S -1.438 -2.131 -0.426
N -1.427 1.482 -1.133
C -0.911 1.834 0.281
C -0.231 1.833 -0.997
H 1.339 -1.586 -1.025
H 1.895 -2.051 0.604
H -0.809 1.000 0.964
H -1.285 2.756 0.701
H 1.466 -0.377 0.280
H 0.645 1.992 -1.606

Changing bonds at start, saddle and product (Å; atoms numbered as listed): S4–N5 1.71, 2.19, 3.68; C7–H12 1.08, 1.38, 3.06; C1–H12 3.06, 1.33, 1.09


C/C(O)=N/C(O)(F)CS → CC(=O)/N=C(/O)CS.F (loss of hydrogen fluoride)

Start (Å)
C 0.463 1.146 2.482
C 0.432 0.239 1.300
O 0.523 -1.051 1.662
N 0.329 0.706 0.117
C 0.219 -0.148 -1.021
O 0.658 0.509 -2.136
F 1.036 -1.297 -0.863
C -1.209 -0.627 -1.224
S -1.454 -1.654 -2.687
H -0.326 0.861 3.175
H 0.332 2.174 2.166
H 1.413 1.030 3.001
H 0.684 -1.584 0.871
H 1.237 1.213 -1.834
H -1.503 -1.237 -0.371
H -1.848 0.250 -1.255
H -1.095 -0.719 -3.571

Saddle point (Å), 56 kJ/mol above the start
C 0.398 1.148 2.494
C 0.456 0.234 1.317
O 0.615 -1.014 1.567
N 0.409 0.746 0.114
C 0.160 0.051 -0.998
O 0.813 0.381 -2.084
F 0.963 -1.685 -0.620
C -1.210 -0.519 -1.231
S -1.394 -1.585 -2.671
H -0.400 0.816 3.156
H 0.226 2.171 2.181
H 1.332 1.077 3.048
H 0.802 -1.496 0.578
H 1.607 0.861 -1.817
H -1.487 -1.100 -0.355
H -1.896 0.326 -1.302
H -1.506 -0.599 -3.565

Product (Å), -12 kJ/mol from the start
C 0.241 1.099 2.435
C 0.451 0.077 1.358
O 0.346 -1.118 1.577
N 0.874 0.610 0.151
C 0.290 0.419 -0.964
O 0.813 0.954 -2.070
F 0.388 -2.931 -0.261
C -1.019 -0.271 -1.212
S -1.013 -1.383 -2.642
H -0.156 0.623 3.325
H -0.430 1.881 2.083
H 1.196 1.571 2.658
H 0.457 -2.316 0.448
H 1.629 1.399 -1.811
H -1.282 -0.878 -0.352
H -1.785 0.490 -1.350
H -1.110 -0.415 -3.560

Changing bonds at start, saddle and product (Å; atoms numbered as listed): O3–H13 0.97, 1.12, 1.65; C5–F7 1.42, 1.95, 3.42; F7–H13 1.79, 1.22, 0.94


FC(F)C1C[NH+]1[B-](F)(F)F → F.FB(F)N1CC1C(F)F (loss of hydrogen fluoride)

Start (Å)
C -0.488 0.521 1.101
N -0.258 0.494 -0.354
C 0.260 -0.590 0.485
C 1.748 -0.678 0.635
F 2.278 0.574 0.703
F 2.036 -1.313 1.790
H -1.520 0.363 1.371
H 0.061 1.275 1.641
H 0.450 1.152 -0.659
H -0.242 -1.530 0.317
H 2.235 -1.204 -0.184
B -1.479 0.216 -1.450
F -1.134 1.002 -2.509
F -1.425 -1.125 -1.711
F -2.629 0.591 -0.818

Saddle point (Å), 181 kJ/mol above the start
C -0.505 0.505 1.175
N -0.354 0.359 -0.266
C 0.243 -0.635 0.597
C 1.742 -0.669 0.645
F 2.243 0.586 0.731
F 2.125 -1.342 1.757
H -1.491 0.315 1.573
H 0.051 1.317 1.618
H -0.017 1.137 -1.350
H -0.218 -1.615 0.598
H 2.190 -1.153 -0.221
B -1.460 0.109 -1.274
F -0.584 1.219 -2.272
F -1.433 -1.055 -1.916
F -2.638 0.675 -1.041

Product (Å), 130 kJ/mol from the start
C -0.579 0.454 1.184
N -0.607 0.173 -0.246
C 0.165 -0.699 0.613
C 1.659 -0.638 0.468
F 2.075 0.646 0.417
F 2.215 -1.214 1.563
H -1.478 0.245 1.748
H -0.026 1.334 1.469
H 0.292 1.361 -1.340
H -0.214 -1.698 0.786
H 2.029 -1.152 -0.418
B -1.737 -0.210 -1.029
F 0.608 1.902 -2.032
F -1.668 -1.255 -1.824
F -2.840 0.501 -1.005

Bond lengths, start to saddle to product (Å; atoms in order): N2–H9 1.01, 1.38, 1.85; B12–F13 1.36, 1.73, 3.31; H9–F13 2.44, 1.09, 0.93